Lowest calculated barriers found (gas phase, no zero-point energy; products apart; closed-shell steps only)

Reactions of CP[C@](C)(O)S[C@@](C)(N)C#N
- CC(N)(S)C#N.CPC(C)=O: activation energy 185 ± 3 kJ/mol   ΔE 46 ± 3 kJ/mol
- CC(=N)C#N.CPC(C)(O)S: activation energy 211 ± 9 kJ/mol   ΔE 73 ± 3 kJ/mol
- CP1N=C[C@](C)(N)S[C@@]1(C)O: activation energy 326 ± 9 kJ/mol   ΔE -43 ± 3 kJ/mol

---

Reactions of CC(C)CC(C)(C)O
- C=C(C)CC(C)C.O: activation energy 282 ± 1 kJ/mol   ΔE 56 ± 1 kJ/mol  (loss of water)
- CC(C)=CC(C)C.O: activation energy 285 ± 1 kJ/mol   ΔE 54 ± 1 kJ/mol  (loss of water)
- CC(C)=O.CC(C)C: activation energy 356 ± 1 kJ/mol   ΔE 33 ± 1 kJ/mol  (loss of acetone)
- C.CC(=O)CC(C)C: activation energy 364 ± 2 kJ/mol   ΔE 24 ± 1 kJ/mol  (loss of methane)
- C.C/C(O)=C\C(C)C: activation energy 467 ± 1 kJ/mol   ΔE 72 ± 1 kJ/mol  (loss of methane)
- C=C(C)C.CC(C)O: activation energy 468 ± 2 kJ/mol   ΔE 93 ± 1 kJ/mol

---

Reactions of CCC(/N=C\O)=N\CF
- CC/C(=N/C=O)NCF: activation energy 5 ± 3 kJ/mol   ΔE -33 ± 3 kJ/mol  ([1,5] hydrogen shift)

---

Reactions of C1OOSCS1
- O=[S+]CSC[O-]: activation energy 36 ± 2 kJ/mol   ΔE 2 ± 9 kJ/mol  (ring opening)
- O=CSC[SH]=O: activation energy 57 ± 2 kJ/mol   ΔE -202 ± 2 kJ/mol

---

Reactions of CC(Br)(CF)OCO
- Br.C/C(=C\F)OCO: activation energy 139 ± 2 kJ/mol   ΔE 101 ± 2 kJ/mol  (loss of hydrogen bromide)
- C=O.CC(O)(Br)CF: activation energy 210 ± 2 kJ/mol   ΔE 58 ± 2 kJ/mol  (loss of formaldehyde)
- OCOC(CF)CBr: activation energy 231 ± 2 kJ/mol   ΔE 17 ± 2 kJ/mol
- C=C(Br)CF.OCO: activation energy 312 ± 2 kJ/mol   ΔE 85 ± 2 kJ/mol

---

Reactions of CC(=S)SC(C)O
- CC(=S)S.CC=O: activation energy 100 ± 2 kJ/mol   ΔE 78 ± 2 kJ/mol  (loss of acetaldehyde)
- C=CO.CC(=S)S: activation energy 195 ± 2 kJ/mol   ΔE 117 ± 2 kJ/mol
- C[C@H]1O[C@@](C)(S)S1: activation energy 228 ± 2 kJ/mol   ΔE 67 ± 2 kJ/mol
- C=C(S)SC(C)O: activation energy 261 ± 2 kJ/mol   ΔE 59 ± 2 kJ/mol  ([1,3] hydrogen shift)
- C[C@H]1SO[C@H](C)S1: activation energy 324 ± 3 kJ/mol   ΔE 55 ± 2 kJ/mol